Easiest reactions found, calculated (gas phase, no zero-point energy; products apart; closed-shell steps only)

reaction, reaction energy, barrier (kJ/mol)
CSCC1=CC1O -> CSC/C=C/C=O | -167 ± 2 | 152 ± 2
CSCC1=CC1O -> C=C(C=O)CSC | -161 ± 2 | 154 ± 2
CSCC1=CC1O -> C=C1CC1O.C=S | 88 ± 2 | 185 ± 2
C/C(=C\O)NO -> CC(=N)C(O)O | -201 ± 2 | 151 ± 2
C/C(=C\O)NO -> CC(=N)C=O.O | -154 ± 2 | 215 ± 9
C/C(=C\O)NO -> C/C(CO)=N\O | -62 ± 2 | 216 ± 2
C/C(=C\O)NO -> C=C(C=O)NO.[H][H] | 93 ± 2 | 275 ± 2
C/C(=C\O)NO -> C/C(CO)=[NH+]\[O-] | -13 ± 2 | 282 ± 2
C=CSC=C(C)C -> C=C(C)[C@@H]1S[C@@H]1C | -18 ± 2 | 181 ± 2
C=CSC=C(C)C -> C=C.C=C(C)C=S | 89 ± 2 | 231 ± 2
C=CSC=C(C)C -> C#C.CC(C)C=S | 166 ± 2 | 267 ± 2
C=C1CC(C)C(=C)ON1 -> CC1CC(=N)CCC1=O | -255 ± 3 | 86 ± 3
C=C1CC(C)C(=C)ON1 -> C=C1CC(C)C(=O)CN1 | -211 ± 3 | 112 ± 9
C=C1CC(C)C(=C)ON1 -> C=C1ON=C(C)CC1C | -60 ± 3 | 224 ± 3
C=C1CC(C)C(=C)ON1 -> C=C=C(C)CC(=C)NO | 95 ± 3 | 359 ± 3
C=C1NCC1(N)CC -> CCC1(N)CN=C1C | -20 ± 2 | 274 ± 2
C=C1NCC1(N)CC -> C=CNCC(=N)CC | -37 ± 2 | 301 ± 9
C=C1NCC1(N)CC -> C#CC(N)(CC)CN | 40 ± 2 | 350 ± 2
CON(C)C/C(C)=N\O -> C/N=C/C(C)=N\O.CO | -89 ± 3 | 230 ± 3
CON(C)C/C(C)=N\O -> C=NC/C(C)=N\O.CO | -66 ± 3 | 246 ± 3
CON(C)C/C(C)=N\O -> C=C(CN(C)OC)NO | 48 ± 3 | 286 ± 3
CON(C)C/C(C)=N\O -> CC#[N+][O-].CON(C)C | 133 ± 3 | 324 ± 3
CON(C)C/C(C)=N\O -> CNC(OC)/C(C)=N\O | -130 ± 3 | 339 ± 3
CON(C)C/C(C)=N\O -> CON(C)CC(C)N=O | 63 ± 3 | 368 ± 3
C/N=N/C(C)N(C)CO -> C/N=N/C(C)NC.C=O | 70 ± 3 | 170 ± 3
C/N=N/C(C)N(C)CO -> C=N/N=C/C.CNCO | 51 ± 3 | 283 ± 3
C/N=N/C(C)N(C)CO -> CN/N=C(\C)N(C)CO | -45 ± 3 | 290 ± 3
FCSSCC1CO1 -> OC/C=C\SSCF | -39 ± 2 | 254 ± 2
FCSSCC1CO1 -> OC/C=C/SSCF | -35 ± 2 | 260 ± 2
FCSSCC1CO1 -> CC(=O)CSSCF | -113 ± 2 | 262 ± 9
FCSSCC1CO1 -> O=CCCSSCF | -85 ± 2 | 263 ± 9
FCSSCC1CO1 -> C=CCOS(=S)CF | 67 ± 2 | 272 ± 9
FCSSCC1CO1 -> FC=S.SCC1CO1 | 99 ± 2 | 312 ± 2